Computed reactions, easiest found (electronic energies, gas phase; reactants and products apart; closed-shell steps only; machine-learned potential)

Reactant: C#CC(C)(F)C(C)(C)CO
Product: C=C1OCC(C)(C)C1(C)F
Reaction energy: -130 ± 3 kJ/mol
Barrier: 239 ± 3 kJ/mol

Reactant: C#CC(C)(F)C(C)(C)CO
Product: C#CC(=C)C(C)(C)CO.F
Reaction energy: 51 ± 3 kJ/mol
Barrier: 243 ± 3 kJ/mol

Reactant: C#CC(C)(F)C(C)(C)CO
Product: C=C(C)CO.C=C=C(C)F
Reaction energy: 109 ± 3 kJ/mol
Barrier: 271 ± 3 kJ/mol

Reactant: C#CC(C)(F)C(C)(C)CO
Product: CC(C)(CO)C1(C)C=C1F
Reaction energy: 108 ± 3 kJ/mol
Barrier: 308 ± 3 kJ/mol

Reactant: C#CC(C)(F)C(C)(C)CO
Product: CC1(F)C=COCC1(C)C
Reaction energy: -141 ± 3 kJ/mol
Barrier: 323 ± 3 kJ/mol

Reactant: C#CC(C)(F)C(C)(C)CO
Product: CC1(C)C/C(=C\O)C1(C)F
Reaction energy: -73 ± 3 kJ/mol
Barrier: 363 ± 9 kJ/mol

Reactant: C#CC(C)(F)C(C)(C)CO
Product: C#CC(C)(F)C(C)C.C=O
Reaction energy: 80 ± 3 kJ/mol
Barrier: 398 ± 3 kJ/mol

Reactant: C#CC(C)(F)C(C)(C)CO
Product: C#C.C=C(F)C(C)(C)CO
Reaction energy: 106 ± 3 kJ/mol
Barrier: 420 ± 3 kJ/mol

---

Reactant: C/N=C(/CN)C(C)F
Product: CN[C@]1([C@H](C)F)CN1
Reaction energy: 50 ± 2 kJ/mol
Barrier: 255 ± 2 kJ/mol

Reactant: C/N=C(/CN)C(C)F
Product: C=C/C(CN)=N\C.F
Reaction energy: 53 ± 2 kJ/mol
Barrier: 265 ± 2 kJ/mol

Reactant: C/N=C(/CN)C(C)F
Product: C=N/C(=C/C)CN.F
Reaction energy: 57 ± 2 kJ/mol
Barrier: 289 ± 2 kJ/mol

Reactant: C/N=C(/CN)C(C)F
Product: C=N/C(=C\C)CN.F
Reaction energy: 57 ± 2 kJ/mol
Barrier: 317 ± 3 kJ/mol

Reactant: C/N=C(/CN)C(C)F
Product: C=NC(=C)C(C)F.N
Reaction energy: 57 ± 2 kJ/mol
Barrier: 334 ± 2 kJ/mol

Reactant: C/N=C(/CN)C(C)F
Product: C.C=N/C(=C/F)CN
Reaction energy: 98 ± 2 kJ/mol
Barrier: 348 ± 2 kJ/mol

---

Reactant: O=C1COC1(O)F
Product: F.O=C1COC1=O
Reaction energy: -4 ± 2 kJ/mol
Barrier: 146 ± 2 kJ/mol

Reactant: O=C1COC1(O)F
Product: O=C(F)C(=O)CO
Reaction energy: -70 ± 2 kJ/mol
Barrier: 166 ± 2 kJ/mol

Reactant: O=C1COC1(O)F
Product: O=C(F)C1(O)CO1
Reaction energy: -9 ± 2 kJ/mol
Barrier: 167 ± 2 kJ/mol

Reactant: O=C1COC1(O)F
Product: C=O.O[C]F.[C-]#[O+]
Reaction energy: 203 ± 2 kJ/mol
Barrier: 280 ± 2 kJ/mol

Reactant: O=C1COC1(O)F
Product: OC1=COC1(O)F
Reaction energy: 84 ± 2 kJ/mol
Barrier: 349 ± 2 kJ/mol

---

Reactant: CC/C=C(\COC)C(O)O
Product: C=C(CCC)C(O)O.C=O
Reaction energy: 49 ± 2 kJ/mol
Barrier: 202 ± 2 kJ/mol

Reactant: CC/C=C(\COC)C(O)O
Product: CC/C=C(/C=O)COC.O
Reaction energy: 31 ± 2 kJ/mol
Barrier: 214 ± 2 kJ/mol

Reactant: CC/C=C(\COC)C(O)O
Product: C=C(C(O)O)C(CC)OC
Reaction energy: 3 ± 2 kJ/mol
Barrier: 288 ± 2 kJ/mol

Reactant: CC/C=C(\COC)C(O)O
Product: C=C(/C=C\C)C(O)O.CO
Reaction energy: 72 ± 2 kJ/mol
Barrier: 294 ± 2 kJ/mol

Reactant: CC/C=C(\COC)C(O)O
Product: CC/C=C\COC.O=CO
Reaction energy: 23 ± 2 kJ/mol
Barrier: 327 ± 2 kJ/mol

---

Reactant: C=C=C=NCS.COC#N
Product: C#CC(=N/CS)/N=C/OC
Reaction energy: -144 ± 3 kJ/mol
Barrier: 133 ± 3 kJ/mol

Reactant: C=C=C=NCS.COC#N
Product: COC1=NCC#CN1CS
Reaction energy: -11 ± 3 kJ/mol
Barrier: 155 ± 3 kJ/mol

Reactant: C=C=C=NCS.COC#N
Product: COC(=N)C=C=C=NCS
Reaction energy: -130 ± 3 kJ/mol
Barrier: 326 ± 3 kJ/mol

---

Reactant: CNC(C)(N)NC
Product: C/N=C(\C)NC.N
Reaction energy: 13 ± 2 kJ/mol
Barrier: 217 ± 2 kJ/mol

Reactant: CNC(C)(N)NC
Product: CN.CNC(C)=N
Reaction energy: 24 ± 2 kJ/mol
Barrier: 223 ± 2 kJ/mol

Reactant: CNC(C)(N)NC
Product: C/N=C(\C)N.CN
Reaction energy: 33 ± 2 kJ/mol
Barrier: 229 ± 2 kJ/mol

Reactant: CNC(C)(N)NC
Product: C=C(NC)NC.N
Reaction energy: 47 ± 2 kJ/mol
Barrier: 253 ± 2 kJ/mol

Reactant: CNC(C)(N)NC
Product: C=C(N)NC.CN
Reaction energy: 65 ± 2 kJ/mol
Barrier: 290 ± 2 kJ/mol